Calculated reactions, lowest barriers found (electronic energies, gas phase; reactants and products apart; closed-shell steps only; from a machine-learned potential)

reactant: CSC1=CNC1.Oc1n[nH]s[nH]o1
product: CSC1=CNC1.O=c1[nH][nH]s[nH]o1
barrier: 40 ± 4 kJ/mol
reaction energy: -3 ± 4 kJ/mol

reactant: CSC1=CNC1.Oc1n[nH]s[nH]o1
product: CS[C@@H]1CN[C@H]1[C@@]1(O)N=NSNO1
barrier: 125 ± 4 kJ/mol
reaction energy: -98 ± 4 kJ/mol

---

reactant: CC(C)(C)[C@@H](Br)C[C@H]1CO1
product: CC(=O)CC(Br)C(C)(C)C
barrier: 253 ± 9 kJ/mol
reaction energy: -119 ± 3 kJ/mol

reactant: CC(C)(C)[C@@H](Br)C[C@H]1CO1
product: CC(C)(C)C(Br)CCC=O
barrier: 262 ± 9 kJ/mol
reaction energy: -95 ± 3 kJ/mol

reactant: CC(C)(C)[C@@H](Br)C[C@H]1CO1
product: CC(C)(C)C(Br)/C=C\CO
barrier: 269 ± 3 kJ/mol
reaction energy: -39 ± 3 kJ/mol

reactant: CC(C)(C)[C@@H](Br)C[C@H]1CO1
product: CC(C)(C)[C@@H](Br)C[C@H]1[CH-][OH+]1
barrier: 320 ± 3 kJ/mol
reaction energy: 293 ± 3 kJ/mol

---

reactant: FCCC(Br)Br
product: Br.FC/C=C/Br
barrier: 248 ± 2 kJ/mol
reaction energy: 87 ± 2 kJ/mol

reactant: FCCC(Br)Br
product: Br.FC/C=C\Br
barrier: 249 ± 2 kJ/mol
reaction energy: 87 ± 2 kJ/mol

reactant: FCCC(Br)Br
product: C=CC(Br)Br.F
barrier: 271 ± 2 kJ/mol
reaction energy: 58 ± 2 kJ/mol

reactant: FCCC(Br)Br
product: C=CBr.FCBr
barrier: 337 ± 2 kJ/mol
reaction energy: 114 ± 2 kJ/mol

reactant: FCCC(Br)Br
product: FCC(Br)CBr
barrier: 346 ± 2 kJ/mol
reaction energy: -11 ± 2 kJ/mol

reactant: FCCC(Br)Br
product: Br.F[C@@H]1C[C@@H]1Br
barrier: 361 ± 9 kJ/mol
reaction energy: 129 ± 2 kJ/mol

reactant: FCCC(Br)Br
product: BrC1(Br)CC1.F
barrier: 384 ± 2 kJ/mol
reaction energy: 94 ± 2 kJ/mol